Computed reactant, transition state and product (gas phase, electronic energies; ±3 kJ/mol)

CP(C)(=O)c1cccc(Br)c1 → C=P(C)(O)c1cccc(Br)c1 ([1,3] hydrogen shift)

Reactant (Å):
C 0.74 0.31 -1.07
C 0.50 0.47 -2.43
C -0.79 0.33 -2.93
C -1.83 0.03 -2.06
C -1.61 -0.13 -0.70
C -0.31 0.01 -0.20
P -0.09 -0.21 1.58
C 0.76 1.28 2.13
C 1.14 -1.52 1.74
O -1.36 -0.48 2.28
Br -3.58 -0.16 -2.74
H 1.75 0.42 -0.69
H 1.31 0.70 -3.10
H -0.99 0.46 -3.99
H -2.42 -0.36 -0.02
H 0.08 2.13 2.01
H 1.67 1.47 1.55
H 1.01 1.18 3.18
H 0.70 -2.45 1.37
H 2.04 -1.29 1.17
H 1.39 -1.63 2.79

Transition state (Å), 242 kJ/mol above it:
C 0.76 0.34 -1.23
C 0.39 0.48 -2.56
C -0.94 0.36 -2.94
C -1.90 0.11 -1.96
C -1.55 -0.03 -0.63
C -0.21 0.08 -0.26
P 0.24 -0.09 1.47
C 0.87 1.27 2.31
C 1.28 -1.56 1.58
O -1.05 -0.25 2.32
Br -3.71 -0.04 -2.47
H 1.80 0.45 -0.94
H 1.14 0.68 -3.31
H -1.23 0.47 -3.97
H -2.30 -0.22 0.13
H 0.70 2.23 1.83
H 1.85 1.17 2.77
H -0.47 0.66 2.90
H 0.69 -2.44 1.33
H 2.13 -1.48 0.91
H 1.63 -1.65 2.61

Product (Å), at 150 kJ/mol:
C 0.76 0.67 -1.18
C 0.34 0.86 -2.49
C -0.97 0.56 -2.86
C -1.84 0.07 -1.91
C -1.45 -0.12 -0.59
C -0.14 0.18 -0.22
P 0.41 -0.07 1.48
C 1.51 1.08 1.90
C 1.02 -1.75 1.66
O -1.00 -0.27 2.28
Br -3.62 -0.33 -2.40
H 1.77 0.90 -0.88
H 1.03 1.24 -3.22
H -1.30 0.71 -3.88
H -2.15 -0.49 0.14
H 1.41 2.07 1.48
H 2.14 0.94 2.76
H -1.25 0.56 2.68
H 0.20 -2.47 1.57
H 1.78 -1.95 0.91
H 1.47 -1.84 2.65

Bond lengths, start to saddle to product (Å; atoms in order): C8-H18 1.09, 1.58, 2.92; O10-H18 3.03, 1.23, 0.96


C[C@H]1CCO[C@@H]2C[C@]12O → C[C@H]1CCO[C@H](C)C1=O

Reactant (Å):
C -1.87 -0.78 0.26
C -0.78 0.27 0.47
C 0.28 -0.24 1.46
C 1.22 -1.21 0.78
O 2.01 -0.55 -0.20
C 1.27 0.14 -1.15
C 1.03 1.61 -0.91
C -0.12 0.63 -0.85
O -0.96 0.63 -1.98
H -2.65 -0.41 -0.40
H -2.32 -1.03 1.22
H -1.47 -1.69 -0.18
H -1.24 1.17 0.88
H 0.87 0.59 1.86
H -0.22 -0.72 2.30
H 0.67 -2.03 0.32
H 1.93 -1.63 1.49
H 1.45 -0.18 -2.17
H 1.41 2.00 0.02
H 1.05 2.27 -1.76
H -1.41 1.47 -2.00

Transition state (Å), 253 kJ/mol above it:
C -2.00 -0.97 0.37
C -0.93 0.09 0.70
C 0.18 -0.50 1.58
C 1.28 -1.09 0.71
O 1.90 -0.05 -0.02
C 1.06 0.50 -1.04
C 1.38 1.84 -1.53
C -0.37 0.59 -0.58
O -1.23 1.10 -1.41
H -2.76 -0.56 -0.28
H -2.46 -1.29 1.30
H -1.55 -1.83 -0.11
H -1.43 0.92 1.20
H 0.64 0.28 2.19
H -0.24 -1.24 2.25
H 0.87 -1.85 0.03
H 2.05 -1.55 1.31
H 1.00 -0.18 -1.91
H 1.48 2.62 -0.79
H 1.90 1.94 -2.46
H -0.62 1.55 -2.07

Product (Å), at -107 kJ/mol:
C -1.84 -1.21 0.10
C -1.12 -0.03 0.76
C 0.03 -0.49 1.66
C 1.25 -0.86 0.84
O 1.67 0.23 0.05
C 0.72 0.55 -0.96
C 1.28 1.68 -1.79
C -0.62 0.90 -0.33
O -1.28 1.84 -0.71
H -2.65 -0.86 -0.54
H -2.26 -1.86 0.86
H -1.16 -1.80 -0.52
H -1.85 0.54 1.34
H 0.31 0.31 2.34
H -0.29 -1.35 2.26
H 1.06 -1.73 0.20
H 2.10 -1.11 1.49
H 0.56 -0.33 -1.59
H 1.42 2.56 -1.17
H 2.24 1.39 -2.22
H 0.59 1.94 -2.59

Bond lengths, start to saddle to product (Å; atoms in order): C7-C8 1.50, 2.35, 2.52; O9-H21 0.96, 1.01, 2.65; C7-H21 2.67, 2.09, 1.09


CN1C(=O)CCC1=S → CN1C(=O)CC=C1S ([1,3] hydrogen shift)

Reactant (Å):
C 1.52 1.12 -1.05
N 0.53 0.35 -0.34
C -0.25 0.90 0.69
O -0.16 2.04 1.06
C -1.17 -0.18 1.20
C -0.85 -1.41 0.35
C 0.26 -0.96 -0.58
S 1.02 -1.88 -1.70
H 1.50 2.13 -0.65
H 2.50 0.67 -0.92
H 1.28 1.12 -2.12
H -2.20 0.16 1.11
H -0.97 -0.33 2.26
H -1.69 -1.74 -0.25
H -0.50 -2.26 0.93

Transition state (Å), 274 kJ/mol above it:
C 1.50 1.16 -1.00
N 0.61 0.36 -0.19
C -0.20 0.91 0.84
O -0.11 2.05 1.20
C -1.18 -0.17 1.28
C -0.81 -1.35 0.41
C 0.22 -0.91 -0.44
S 0.53 -1.90 -1.80
H 1.22 2.20 -0.89
H 2.53 1.02 -0.69
H 1.39 0.84 -2.04
H -2.19 0.22 1.13
H -1.05 -0.35 2.35
H -0.94 -2.01 -0.99
H -0.73 -2.34 0.83

Product (Å), at 83 kJ/mol:
C 1.38 1.12 -1.07
N 0.41 0.44 -0.26
C -0.20 1.02 0.84
O -0.02 2.16 1.22
C -1.12 -0.03 1.43
C -0.90 -1.23 0.56
C -0.01 -0.89 -0.39
S 0.69 -1.81 -1.71
H 1.37 2.17 -0.77
H 2.38 0.72 -0.92
H 1.12 1.05 -2.13
H -2.14 0.34 1.43
H -0.84 -0.19 2.48
H 0.05 -2.94 -1.39
H -1.37 -2.19 0.66

Bond lengths, start to saddle to product (Å; atoms in order): C6-H14 1.09, 1.55, 2.76; S8-H14 3.07, 1.69, 1.34